Loss of methanethiol, calculated (electronic energies, gas phase; products apart; closed-shell steps only; machine-learned potential, ±0.6 kcal/mol)

(barrier, reaction energy; kcal/mol)
CS[C@H]1CC[C@H](Cl)CC1 | CS.ClC1CC=CCC1 | 70 | 23
CCC(Br)(OC)SC | C/C=C(/Br)OC.CS | 66 | 25
CSC1(S)CCCO1 | CS.SC1=CCCO1 | 58 | 22
CC#C[C@H]1CC[C@@H](SC)CC1 | CC#CC1CC=CCC1.CS | 75 | 23
CSC1(N(C)C=O)CC1 | CN(C=O)C1=CC1.CS | 78 | 47
CS[C@H]1CC[C@H](F)CC1 | CS.FC1CC=CCC1 | 74 | 23
CO[C@H]1CC[C@@H](SC)CC1 | COC1CC=CCC1.CS | 72 | 23
C=C(C)C(C)(N)CS | C=C(C)C(C)=N.CS | 96 | 14
CSC1CCCCC1 | C1=CCCCC1.CS | 70 | 23
CS[C@H]1CC[C@@H](S(C)(=O)=O)CC1 | CS.CS(=O)(=O)C1CC=CCC1 | 75 | 23
C=C(SC)C(O)O | C=C1OC1O.CS | 87 | 43
CSC(=N)NC(Cl)CO | CS.N=C=NC(Cl)CO | 56 | 26